Calculated reactions (electronic energies, gas phase; machine-learned potential)

From NCC1C=C(O)NCC1
1. NCC1C=C([O-])[NH2+]CC1; activation energy 1.83 ± 0.03 eV  ([1,3] hydrogen shift)
2. NCCC(C=C=O)CN; activation energy 1.89 ± 0.03 eV
3. NCC1CCNC(=O)C1; activation energy 1.95 ± 0.03 eV  ([1,3] hydrogen shift)
4. C=C.N=C(O)/C=C\CN; activation energy 2.64 ± 0.03 eV  (retro-[4+2] cycloaddition)
5. NCC1C=C=NCC1.O; activation energy 2.97 ± 0.03 eV  (loss of water)
6. NCC1C=C([OH2+])[N-]CC1; activation energy 2.99 ± 0.03 eV  ([1,3] hydrogen shift)
7. C=N/C(O)=C\C(C)CN; activation energy 4.53 ± 0.03 eV

From CCCC(C)(C=S)C(C)=O
1. C=C=O.CCC/C(C)=C/S; activation energy 2.22 ± 0.03 eV  (loss of ketene)
2. C=S.CC/C=C(\C)C(C)=O; activation energy 2.32 ± 0.03 eV
3. CCC[C@@]1(C(C)=O)S[C@@H]1C; activation energy 2.61 ± 0.09 eV
4. CC=O.CCCC(C)=C=S; activation energy 2.68 ± 0.03 eV  (loss of acetaldehyde)